Calculated reactions, lowest barriers found (electronic energies, gas phase; from a machine-learned potential, ±0.6 kcal/mol)

reaction, reaction energy, barrier (kcal/mol)
F[C@]1(Cl)O[C@@H]2CP2O1>>FC1(Cl)O[C]CPO1  50  54
F[C@]1(Cl)O[C@@H]2CP2O1>>CC1=POC(F)(Cl)O1  -8  62
F[C@]1(Cl)O[C@@H]2CP2O1>>FC1(Cl)OCC=PO1  -5  69